Computed reactions and barriers (gas phase, electronic energies; relative to separate molecules; ±4 kJ/mol)

C#CCO[N+](=[O:1])[O-:2].C1=C[CH:3]=[CH:4]C1>>C#CCON1[O:1][C@@H:3]2C=CC[C@@H:4]2[O:2]1
formed O1–C3, O2–C4
activation energy 112 kJ/mol; ΔE = -39 kJ/mol